Calculated start, saddle point and product (gas phase, electronic energies; machine-learned potential, ±1.8 kJ/mol)

CCN1OCNC=C1CO → C=O.CC/N=C(/C=N)CO (retro-[4+2] cycloaddition)

22
reactant, positions in Å
C -1.9 2.1 0.5
C -1.4 0.8 -0.2
N -0.0 0.5 0.1
O -0.0 0.2 1.5
C 1.3 -0.2 1.9
N 1.7 -1.4 1.3
C 1.2 -1.6 -0.0
C 0.5 -0.6 -0.6
C 0.2 -0.7 -2.1
O 1.0 -1.6 -2.8
H -2.9 2.3 0.3
H -1.8 2.0 1.6
H -1.2 2.9 0.3
H -1.5 1.0 -1.2
H -2.1 -0.0 0.1
H 2.0 0.6 1.5
H 1.4 -0.2 2.9
H 1.4 -2.2 1.9
H 1.6 -2.4 -0.6
H -0.9 -1.0 -2.3
H 0.3 0.4 -2.5
H 1.9 -1.3 -2.6

22
transition state, 61 kJ/mol above the reactant
C -1.1 2.6 0.3
C -0.9 1.3 -0.6
N 0.2 0.5 -0.1
O -0.5 -0.1 1.7
C 0.7 -0.3 2.2
N 1.7 -1.1 1.3
C 1.3 -1.4 0.0
C 0.4 -0.6 -0.7
C -0.4 -1.2 -1.8
O 0.3 -2.3 -2.5
H -1.9 3.2 -0.1
H -1.3 2.3 1.3
H -0.2 3.2 0.2
H -0.7 1.6 -1.6
H -1.8 0.7 -0.6
H 1.2 0.6 2.5
H 0.6 -1.0 3.1
H 2.3 -1.7 1.8
H 1.7 -2.4 -0.4
H -1.3 -1.7 -1.5
H -0.6 -0.4 -2.5
H 1.1 -1.9 -2.9

22
product, -36 kJ/mol relative to the reactant
C -0.4 2.9 0.2
C -0.5 1.6 -0.6
N 0.6 0.7 -0.2
O -1.5 -0.9 1.7
C -0.6 -0.7 2.4
N 1.9 -1.5 1.1
C 1.7 -1.4 -0.1
C 0.6 -0.5 -0.6
C -0.5 -1.1 -1.5
O -0.1 -2.4 -2.1
H -1.2 3.6 -0.2
H -0.5 2.7 1.2
H 0.5 3.3 -0.0
H -0.5 1.7 -1.7
H -1.5 1.1 -0.4
H 0.0 0.2 2.4
H -0.3 -1.5 3.2
H 2.7 -2.2 1.3
H 2.2 -2.0 -0.9
H -1.4 -1.3 -0.9
H -0.8 -0.4 -2.3
H 0.4 -2.2 -2.9

Changing bonds at start, saddle and product (Å; atoms numbered as listed): N3-O4 1.44, 2.04, 3.22; C5-N6 1.44, 1.55, 2.94


N#COCCCl → C=CCl.N=C=O (loss of isocyanic acid)

10
reactant, positions in Å
N -1.4 -2.4 -0.4
C -1.4 -1.2 -0.3
O -1.4 0.1 -0.1
C -0.2 0.7 -0.4
C 1.0 0.2 0.4
Cl 0.7 0.7 2.1
H -0.4 1.8 -0.3
H 0.1 0.5 -1.5
H 1.0 -0.9 0.4
H 1.9 0.7 0.1

10
transition state, 159 kJ/mol above the reactant
N -0.6 -2.1 0.0
C -1.3 -1.2 -0.5
O -1.7 -0.1 -0.9
C 0.0 1.0 -0.4
C 0.8 0.2 0.4
Cl 0.8 0.5 2.2
H -0.6 1.7 0.1
H 0.2 1.1 -1.4
H 0.3 -1.0 0.3
H 1.8 -0.0 0.1

10
product, -51 kJ/mol relative to the reactant
N -1.1 -2.1 0.4
C -1.7 -1.2 -0.2
O -2.4 -0.6 -0.9
C 0.5 1.4 -0.5
C 1.3 0.6 0.2
Cl 1.0 0.2 1.9
H -0.5 1.7 -0.1
H 0.7 1.6 -1.5
H -0.3 -1.8 1.0
H 2.2 0.2 -0.2

Changing bonds at start, saddle and product (Å; atoms numbered as listed): O3-C4 1.45, 2.08, 3.47; C5-H9 1.09, 1.28, 3.08; N1-H9 3.01, 1.45, 1.01


ON(Cl)CS → Cl.O=NCS (loss of hydrogen chloride)

9
reactant, positions in Å
O -0.7 -0.9 1.3
N -0.0 -1.1 0.1
Cl 1.7 -1.0 0.5
C -0.3 0.0 -0.8
S -0.2 1.7 -0.1
H -0.6 0.0 1.6
H -1.4 -0.1 -1.1
H 0.3 -0.1 -1.7
H 1.2 1.7 -0.1

9
transition state, 124 kJ/mol above the reactant
O -0.6 -0.8 1.3
N -0.2 -1.1 0.2
Cl 2.2 -0.5 0.3
C -0.4 -0.0 -0.8
S -0.2 1.5 0.1
H -0.7 0.4 1.2
H -1.5 -0.2 -1.2
H 0.3 -0.2 -1.6
H 1.2 0.9 0.3

9
product, -15 kJ/mol relative to the reactant
O -0.7 -1.1 1.3
N -0.7 -1.3 0.1
Cl 2.8 -0.2 0.3
C -0.6 -0.1 -0.8
S -0.4 1.5 0.1
H -0.9 1.1 1.2
H -1.6 -0.1 -1.3
H 0.2 -0.3 -1.5
H 1.9 0.6 0.5

Bond lengths, start to saddle to product (Å; atoms in order): O1-H6 0.98, 1.19, 2.21; N2-Cl3 1.78, 2.50, 3.71; S5-H9 1.34, 1.55, 2.41; Cl3-H9 2.84, 1.67, 1.29; S5-H6 2.39, 1.68, 1.34